Computed reactions, easiest found (electronic energies, gas phase; relative to separate molecules; closed-shell steps only)

product, barrier, reaction energy (kcal/mol)

**C=CC=C.c1ccc(-c2ccncc2)nc1**
C/C=C\Cc1ccnc(-c2ccncc2)c1	45.2 ± 2.3	-24.1 ± 1.1

**C=CC=C.NC(=O)c1ccccn1**
C=C[C@H]1CN2C=C[C@H]1C=C2C(N)=O	44.9 ± 0.9	+16.9 ± 0.9

**C=C/C=C\OC.Cc1ccccn1**
CO/C=C\[C@H]1C[C@H]2C=C[C@@H]1C(C)=N2	28.6 ± 0.9	-3.8 ± 0.9

**C=C/C=C/OC.C=Cc1ccccn1**
C=C[C@]12CC=C[C@H](OC)[C@H]1C=CC=N2	38.7 ± 1.0	-1.6 ± 1.0

**C=C/C=C/OC.Nc1ccccn1**
C=C[C@H]1[C@H](OC)[C@@H]2C=C[C@H]1C(N)=N2	36.2 ± 0.9	-1.6 ± 0.9
C=C[C@H]1[C@H](OC)[C@H]2C=C[C@]1(N)N=C2	37.1 ± 0.9	+7.1 ± 0.9
C/C=C/C(OC)c1ccnc(N)c1	73.8 ± 0.9	-20.6 ± 0.9

**C=C/C=C\OC.CC(=O)Nc1ccccn1**
C=C[C@H]1[C@@H](OC)[C@@H]2C=C[C@@]1(NC(C)=O)N=C2	32.0 ± 1.1	+4.2 ± 1.1

**C=C/C=C/OC.FC(F)(F)c1ccccn1**
C=C[C@H]1[C@H](OC)[C@@H]2C=C[C@H]1C(C(F)(F)F)=N2	36.8 ± 1.1	+0.9 ± 1.1

**C=C/C=C/OC.Oc1ccccn1**
CO[C@H]1C=CC[C@]2(O)N=CC=C[C@H]12	40.3 ± 0.9	+1.5 ± 0.9

**C=C/C=C/OC.c1ccncc1**
CO/C=C/[C@H]1C[C@@H]2C=C[C@H]1N=C2	33.9 ± 0.8	+1.6 ± 0.8
C=C[C@H]1[C@H](OC)[C@@H]2C=C[C@H]1N=C2	35.3 ± 0.8	+2.1 ± 0.8
CO[C@H]1C=CC[C@H]2C=CC=N[C@H]21	37.0 ± 0.9	-4.4 ± 0.8
COC=C=CCC1C=NC=CC1	66.2 ± 0.9	+26.4 ± 0.9
C=C=C[C@H](OC)[C@H]1C=CN=CC1	67.1 ± 0.8	+25.2 ± 0.8
COC=C=CCC1C=CC=NC1	68.2 ± 0.9	+26.7 ± 0.9

**C=CC(=C)OC.NCc1ccccn1**
COC1=CC[C@]2(CN)N=CC=C[C@@H]2C1	37.8 ± 1.0	-11.6 ± 1.0

**C=CC(=C)OC.ClCc1ccccn1**
CO/C(C)=C\Cc1cccc(CCl)n1	71.0 ± 1.0	-23.4 ± 1.0

**C=CC(=C)OC.Clc1ccccn1**
C=C[C@]1(OC)C[C@H]2C=C[C@@H]1N=C2Cl	34.9 ± 0.9	+2.3 ± 0.9
COC1=CC[C@H]2C=NC(Cl)=C[C@H]2C1	36.0 ± 0.9	-9.7 ± 0.9